Addition: 10 computed examples (gas phase, electronic energies; relative to separate molecules; closed-shell steps only)

reaction energy in kcal/mol
C=CC(=O)Cc1ccc(F)cc1.CBC → CB(C)C(C)C(=O)Cc1ccc(F)cc1: -37.7 ± 1.1
CC1=CNC1=S.FC(F)=S → CC1=C[NH+](C(F)(F)[S-])C1=S: 0.5 ± 0.7
C=CO.CC(=O)/C=C/CO → CC(O)(/C=C/CO)CC=O: -16.8 ± 0.4
BO.CC(=O)/C=C\C=O → C/C(O)=C/C(BO)C=O: -27.6 ± 0.6
C=CC(=O)CCl.O=CO → CC(OC=O)C(=O)CCl: -16.4 ± 0.6
Br.CC(=O)/C=C/C(F)(F)F → CC(=O)CC(Br)C(F)(F)F: -19.8 ± 0.7
C#C/C(Br)=C/O.CC(Br)NCO → C=C=C(Br)[C@@H](O)N(CO)[C@H](C)Br: -15.6 ± 0.8
C=CC(C)=O.CC(=O)O → C/C(O)=C/CCC(=O)O: -16.5 ± 0.4
C=CC(=O)CS(C)=O.NN → CC(NN)C(=O)CS(C)=O: -19.8 ± 0.7
C=CC(=O)C[SiH3].CN(C)C → CN(C)CCCC(=O)C[SiH3]: -23.8 ± 0.7